Calculated relative energies of isomers, kcal/mol (gas phase, no zero-point energy; best shapes found)

C=C1NCOC1(C)CCl < C=NC(=C)C(C)(O)CCl ≈ CC(O)(CCl)C1=NCC1 < C=N[C@]1(C)O[C@]1(C)CCl
0, 8 ± 1, 8 ± 1, 15 ± 1

COC(=O)CS(N)(=O)=O < CO/C(O)=C/S(N)(=O)=O < COC(=O)CS(=N)(=O)O < COC(=O)C=S(N)(=O)O < C=S(N)(=O)OC(=O)OC
0, 17 ± 1, 23 ± 1, 36 ± 1, 47 ± 1

CC1=C(C=O)CC(C)O1 < C=C1O[C@H](C)C[C@@H]1C=O < C=CCC(C=O)C(C)=O < C=C1OC(C)C/C1=C/O < C=C1OC(C)C/C1=C\O < C#COC(C)C/C=C/O
0, 10 ± 1, 13 ± 1, 14 ± 1, 16 ± 1, 63 ± 1

CC1(F)CCC=C1N < CC1(F)CCCC1=N < C[C@H]1C[C@](C)(F)C1=N < C[C@]1(F)C[C@@H]2C[C@@]21N < C[C@H](F)C[C@@H]1CC1=N
0, 1 ± 1, 21 ± 1, 32 ± 1, 39 ± 1

CC[C@H]1OC[C@](C)(F)[C@@H]1Cl ≈ CC[C@H]1OC[C@@](C)(F)[C@@H]1Cl < CC/C=C(\Cl)C(C)(F)CO
0, 0, 9 ± 1

S[C@H]1CC(Cl)=N[C@H]1S < S[C@@H]1N[C@@]2(Cl)C[C@@H]1S2 < S[C@H]1C[C@H](Cl)N2S[C@@H]12 < [S-][C@@H]1[NH+]=C(Cl)C[C@@H]1S
0, 15 ± 1, 16 ± 1, 22 ± 1

CC1CSP(C)SCN1 < C/C=N/CSP(C)SC < C/C=N/CSSP(C)C < C=CNCSP(C)SC < C/C=[N+](/C[S-])P(C)SC
0, 11 ± 1, 14 ± 1, 16 ± 1, 40 ± 1

CC/N=C(/O)NC=N < C/N=C\N/C(O)=N\C < C=NC(=O)C(N)NC < C=NC(N)(O)/C=N/C < C=N[C@]1(O)N[C@@H]1NC
0, 9 ± 1, 16 ± 1, 19 ± 1, 39 ± 1

FC1=C(N=S)CC=C1 < FC12C=CCC1=NS2 < FC1=CCC=C1N=S < FC1=CC=CC1N=S
0, 5 ± 2, 7 ± 2, 14 ± 2

NS(=O)(=O)CCF < N=S(=O)(O)CCF < NS(=O)(O)=CCF
0, 25 ± 1, 43 ± 1